Computed activation energies (gas phase, no zero-point energy; relative to separate molecules; closed-shell steps only)

reaction, barrier (kcal/mol)
COC(CO)OC >> CO.COCC=O  67 ± 1
COC(CO)OC >> COC.O=CCO  75 ± 1
COC(CO)OC >> C=C(OC)OC.O  83 ± 1
COC(CO)OC >> COC(C)(O)OC  87 ± 1
COC(CO)OC >> C.COC(=O)CO  88 ± 2
COC(CO)OC >> COC(C=O)OC.[H][H]  93 ± 1
CC#CC(C)(O)OC(=N)O >> CC#CC(C)=O.NC(=O)O  11 ± 1
CC#CC(C)(O)OC(=N)O >> CC#CC(C)=O.N=C(O)O  42 ± 1
CC#CC(C)(O)OC(=N)O >> CC#CC(C)(O)O.N=C=O  45 ± 1
CC#CC(C)(O)OC(=N)O >> C=C(O)C#CC.N=C(O)O  52 ± 1
CC#CC(C)(O)OC(=N)O >> CC#CC(C)(O)OC#N.O  72 ± 1
C=C(F)C1=NN1.FC[BH-]1C[SH+]1 >> C=C(F)C(=N)NB(CF)CS  16 ± 1
C=C(F)C1=NN1.FC[BH-]1C[SH+]1 >> CC(F)(C1=NN1)[S+]1C[BH-]1CF  41 ± 2
CCOC1=CC1.NSC1=NC1Cl >> C=C(/C=N\C(=C\Cl)SN)OCC  30 ± 1
CCOC1=CC1.NSC1=NC1Cl >> CCOC1(N2C(Cl)=C2SN)CC1  32 ± 1
CCOC1=CC1.NSC1=NC1Cl >> CCOC1(C2(SN)N=C2Cl)CC1  33 ± 1
CCOC1=CC1.NSC1=NC1Cl >> C=C(CC1(Cl)N=C1SN)OCC  41 ± 1
CCOC1=CC1.NSC1=NC1Cl >> CCOC1(NSC2=NC2Cl)CC1  41 ± 1
NCN(O)C=O >> C=N.O/C=N\O  41 ± 1
NCN(O)C=O >> NCO/C=N/O  51 ± 1
NCN(O)C=O >> NC[NH+]([O-])C=O  56 ± 1
NCN(O)C=O >> N/C=N\C=O.O  74 ± 1
COC(C)(OC)P(C)C >> C=C(OC)P(C)C.CO  59 ± 1
COC(C)(OC)P(C)C >> CC(=O)P(C)C.COC  73 ± 1
COC(C)(OC)P(C)C >> C=O.COC(C)P(C)C  79 ± 1
CC1COC(/C=C/N)=N1 >> C[C@@H]1COC2=C[C@@H](N)N21  46 ± 1
CC1COC(/C=C/N)=N1 >> CC(C)=NC(=O)/C=C/N  68 ± 1
CC1COC(/C=C/N)=N1 >> CC1COC(=C=CN)N1  74 ± 1
CC1COC(/C=C/N)=N1 >> CC(C=O)/N=C/C=C/N  82 ± 1
CC1COC(/C=C/N)=N1 >> NC/C=C1/OCC2CN12  96 ± 1
CC/C(=C/F)N(N)S >> CC/C(=C/F)N([NH3+])[S-]  30 ± 1
C=C(F)N=S.NN1CC1CCl >> NN1C[C@@H](CCl)C[C@@]1(F)N=S  21 ± 1
C=C(F)N=S.NN1CC1CCl >> [NH2+]=NC(CCl)CC/C(F)=N\[S-]  29 ± 2
C=C(F)N=S.NN1CC1CCl >> NN1C[C@@H]1[C@H](Cl)C/C(F)=N\S  36 ± 1
C#C/N=C\S[C@@H]1C[Si@@H]1C >> C[Si@H]1C[C@H]1[C@@H]1[C]N=CS1  67 ± 1
COC(CC1CO1)(OC)c1cccs1 >> COC(/C=C/CO)(OC)c1cccs1  61 ± 1
COC(CC1CO1)(OC)c1cccs1 >> COC(CCC=O)(OC)c1cccs1  62 ± 2
COC(CC1CO1)(OC)c1cccs1 >> COC(/C=C\CO)(OC)c1cccs1  63 ± 1
COC(CC1CO1)(OC)c1cccs1 >> C=O.CO/C(CC1CO1)=C1\CC=CS1  64 ± 1
COC(CCC(=O)O)(OC)c1ccc(F)cc1 >> COC1(OC)CC=C(O)O[C@@H]2C=C(F)C=C[C@H]21  84 ± 1